Isomers by computed energy, kcal/mol (electronic energies, gas phase; best shapes found; machine-learned potential, ±0.6 kcal/mol)

CC1(Cl)OC=CC1=O < O=C1C=COC1CCl < C=C(Cl)C(=O)CC=O < CC1(Cl)O/C1=C/C=O < CC1(Cl)OC=C=C1O
0.0, 2.0, 13.1, 35.5, 56.5

CC(=O)/C=C(/[O-])CBr < C=C([O-])C(Br)C(C)=O < C=C([O-])CC(=O)CBr < C=C(O)/C=C(/[O-])CBr < CC(O)=C=C([O-])CBr
0.0, 16.0, 19.6, 23.4, 41.7